Calculated reaction energies (electronic energies, gas phase; relative to separate molecules; products apart, ions in contact; closed-shell steps only)

Reactions of O=NC1=NCCC1=S

| product | reaction energy (kJ/mol) |
|---|---|
| C=NC1=NOSC1=C | -6 ± 9 |
| [C-]#[N+]CCC(=S)N=O | +77 ± 9 |
| O=NC1=NCC=C1S | -15 ± 9 |
| O=NC1=C(S)CC=N1 | -29 ± 9 |
| O/N=C1\N=CCC1=S | -93 ± 9 |
| O/N=C1/N=CCC1=S | -89 ± 9 |
| C/C=N\C(=C=S)N=O | +68 ± 9 |

---

Reactions of C=C1OC1=C.CC1=C2CC12C

| product | reaction energy (kJ/mol) |
|---|---|
| C=C1O[C@@H]1C[C@@]1(C)C2=C[C@]21C | -126 ± 2 |

---

Reactions of C=C(OC)N(C)N(C)C

| product | reaction energy (kJ/mol) |
|---|---|
| C/N=C(\C)OC.C=NC | -71 ± 3 |
| C=C=O.CN(C)N(C)C | +46 ± 3 |
| CCC(=O)N(C)N(C)C | -150 ± 3 |
| C#CN(C)N(C)C.CO | +163 ± 3 |

---

Reactions of CC[Si@@H](C)[C@@](C)(N)[C@H](C)Cl

| product | reaction energy (kJ/mol) |
|---|---|
| C=C([C@H](C)Cl)[Si@H](C)CC.N | +58 ± 3 |
| C.CC[Si@@H](C)C(=N)[C@H](C)Cl | +61 ± 3 |

---

Reactions of C[C@@](N)(O)[C@H](N)[SiH3]

| product | reaction energy (kJ/mol) |
|---|---|
| C/C(N)=C\N.O[SiH3] | -19 ± 2 |
| C/C(O)=C/N.N[SiH3] | +9 ± 2 |
| CC(=O)C(N)[SiH3].N | +35 ± 2 |
| C=C(N)C(N)[SiH3].O | +75 ± 2 |
| C/C(N)=C(/N)[SiH3].O | +44 ± 2 |
| CC(=N)C(N)[SiH3].O | +55 ± 2 |

---

Reactions of NNNN1CCC1=O

| product | reaction energy (kJ/mol) |
|---|---|
| N=[NH+][NH-].O=C1CCN1 | +8 ± 2 |
| N=[N+]1CCC1=O.[NH-]N | +118 ± 3 |
| N.N=NN1CCC1=O | -75 ± 2 |
| C=C.NNNN=C=O | +99 ± 2 |
| NNNNCC=C=O | +90 ± 2 |

---

Reactions of COC(=S)C(O)C(C)=O

| product | reaction energy (kJ/mol) |
|---|---|
| CO[C@@]1(S)O[C@@H]1C(C)=O | +109 ± 3 |
| COC(=S)/C(O)=C(/C)O | +2 ± 3 |
| C=C1O[C@@](S)(OC)[C@H]1O | +129 ± 3 |
| COC1=C(O)C(C)(O)S1 | +106 ± 3 |
| C=C(O)C(O)C(=S)OC | +52 ± 3 |
| C=O.CC(=O)C(O)C=S | +110 ± 3 |

---

Reactions of N#C[C@@](F)(Br)O[C@H]1CO1

| product | reaction energy (kJ/mol) |
|---|---|
| CC(=O)OC(F)(Br)C#N | -169 ± 3 |
| N#CC(F)(Br)OCC=O | -79 ± 3 |
| N=C=C(F)Br.O=C1CO1 | +144 ± 3 |

---

Reactions of C=CCC(C)(O)CC(=O)CC

| product | reaction energy (kJ/mol) |
|---|---|
| C=CC.CCC(=O)CC(C)=O | +56 ± 2 |
| C=C(O)CC(=O)CC.C=CC | +97 ± 2 |
| C=CCC(C)(C)O.CC=C=O | +131 ± 2 |
| C.C=CCC(=O)CC(=O)CC | +52 ± 2 |
| C=CCC(C)(O)C=C=O.CC | +133 ± 2 |

---

Reactions of CC[C@@]1(C)C(N)=C[C@@]1(C)Br

| product | reaction energy (kJ/mol) |
|---|---|
| CC/C(C)=C(N)\C=C(/C)Br | -8 ± 3 |
| CC[C@H](C)[C@](C)(Br)C=C=N | +24 ± 3 |

---

Reactions of OC1CCC(Cl)=CS1

| product | reaction energy (kJ/mol) |
|---|---|
| O=CCCC(Cl)C=S | +57 ± 2 |
| O=CCC/C(Cl)=C\S | +49 ± 2 |
| C=C(Cl)C=S.C=CO | +183 ± 2 |
| O/C=C/C/C(Cl)=C\S | +91 ± 2 |
| Cl[C@@]12CC[C@@H](O1)SC2 | -11 ± 2 |
| CC/C(Cl)=C\SC=O | +28 ± 2 |

---

Reactions of C=C(N=C=C=O)C(C)C

| product | reaction energy (kJ/mol) |
|---|---|
| C#CC(C)C.N#CC=O | 0 ± 3 |